Calculated reactions, lowest barriers found (gas phase, electronic energies; relative to the pair in contact; products in contact; ±0.7 kcal/mol)

N#CCC#N.O=N[O-]

| product | barrier (kcal/mol) | reaction energy (kcal/mol) |
|---|---|---|
| N#C[CH-]C#N.O=NO | 3 | 1 |
| N#CCON=O.[C-]#N | 45 | 29 |

C=[N+]([O-])[O-].CC(Cl)C1CC1

| product | barrier (kcal/mol) | reaction energy (kcal/mol) |
|---|---|---|
| C=[N+]([O-])OC(C)C1CC1.[Cl-] | 24 | -5 |
| CC(C[N+](=O)[O-])C1CC1.[Cl-] | 25 | -28 |
| C/C=C/CCC[N+](=O)[O-].[Cl-] | 38 | -31 |

C=[N+]([O-])[O-].CC(=O)CCBr

| product | barrier (kcal/mol) | reaction energy (kcal/mol) |
|---|---|---|
| CC(=O)CCC[N+](=O)[O-].[Br-] | 14 | -41 |
| C=CC(C)=O.C=[N+]([O-])O.[Br-] | 14 | -11 |
| C=[N+]([O-])OCCC(C)=O.[Br-] | 17 | -15 |
| CC(=O)C[CH-]Br.C[N+](=O)[O-] | 37 | 33 |
| C=C.C=[N+]([O-])OC(C)=O.[Br-] | 42 | -6 |